Computed reactions, easiest found (gas phase, electronic energies; reactants and products apart)

**C/N=C/C(F)C[SiH2]S**

| product | barrier (kJ/mol) | reaction energy (kJ/mol) | kind |
|---|---|---|---|
| CN1C[C@H](F)C[Si@@H]1S | 186 ± 3 | -133 ± 2 |  |
| CC(F)/C=[N+](/C)[SiH2][S-] | 250 ± 2 | -14 ± 2 |  |
| C/N=C/C=C/[SiH2]S.F | 251 ± 2 | 50 ± 2 | loss of hydrogen fluoride |
| C/N=C/C(F)C=[SiH2].S | 328 ± 2 | 282 ± 2 | loss of hydrogen sulfide |
| CN1CC(F)C[SiH2]S1 | 329 ± 2 | 16 ± 2 |  |


**C1=NC=NCC1.S=C1[C@H]2C[C@@]12Cl**

| product | barrier (kJ/mol) | reaction energy (kJ/mol) | kind |
|---|---|---|---|
| Cl[C@@]12C[C@@H]1[C@@]21S[C@@H]2CCN1C=N2 | 66 ± 4 | -101 ± 4 | [4+2] cycloaddition |
| S[C@]1(C2N=CCC=N2)[C@H]2C[C@]21Cl | 123 ± 4 | -82 ± 4 | addition |
| S=C1[C@H]2[C@H]([C@@H]3CCNC=N3)[C@@]12Cl | 231 ± 4 | -119 ± 4 | addition |
| S=C1[C@H]2[C@H](N3C=NCCC3)[C@@]12Cl | 268 ± 4 | -80 ± 4 | addition |


**C[C@H]1CC[C@@]1(C)CBr**

| product | barrier (kJ/mol) | reaction energy (kJ/mol) | kind |
|---|---|---|---|
| C[C@H]1CC[C@@](C)(Br)C1 | 211 ± 3 | -80 ± 2 |  |
| Br.C=C1CCC(C)C1 | 246 ± 2 | 11 ± 3 | loss of hydrogen bromide |
| C=CCCC(C)CBr | 257 ± 9 | -3 ± 2 |  |


**CN1O[C@H](O)[C@@H]2C[C@@H]21**

| product | barrier (kJ/mol) | reaction energy (kJ/mol) | kind |
|---|---|---|---|
| CN(O)[C@H]1C[C@H]1C=O | 194 ± 2 | 11 ± 2 |  |
| C/N=C/C[C@H]1O[C@@H]1O | 219 ± 9 | -94 ± 2 |  |
| C=N[C@H]1C[C@H]1C(O)O | 231 ± 2 | -128 ± 2 |  |


**C=C1O[C@](C)(CC)[C@H]1S**

| product | barrier (kJ/mol) | reaction energy (kJ/mol) | kind |
|---|---|---|---|
| CC[C@@]1(C)O[C@]2(C)S[C@@H]21 | 165 ± 3 | 6 ± 3 |  |
| C=C(C=S)OC(C)CC | 291 ± 3 | 11 ± 3 |  |
| C=C=CS.CCC(C)=O | 331 ± 3 | 92 ± 3 | retro-[2+2] cycloaddition |


**C=C(O)[BH2-]/[S+]=C\C(O)(S)Cl**

| product | barrier (kJ/mol) | reaction energy (kJ/mol) | kind |
|---|---|---|---|
| CC(=[OH+])[BH2-]SC(Cl)C(=O)S | 38 ± 3 | -154 ± 3 |  |